Isomers, calculated energies in kcal/mol (gas phase, no zero-point energy; best shapes found; ±0.5 kcal/mol)

| isomer | energy |
|---|---|
| N/C=C(/S)N=O | 0 |
| NC1S/C1=N/O | 4 |
| [NH2+]=C/C([S-])=N\O | 6 |
| NCC(=S)N=O | 15 |
| N/C=C1/SN1O | 26 |